Calculated reactions, lowest barriers found (electronic energies, gas phase; products apart; from a machine-learned potential)

From CCOC(Br)N=O
1. CC=O.O/N=C/Br; activation energy 183 ± 2 kJ/mol   ΔE -34 ± 2 kJ/mol  (loss of acetaldehyde)
2. CCBr.O=CN=O; activation energy 268 ± 2 kJ/mol   ΔE 25 ± 9 kJ/mol
3. C=C.O=NC(O)Br; activation energy 268 ± 2 kJ/mol   ΔE 54 ± 2 kJ/mol  (loss of ethylene)
4. CCO/C(Br)=N/O; activation energy 272 ± 9 kJ/mol   ΔE -89 ± 2 kJ/mol  ([1,3] hydrogen shift)